Isomers by computed energy, kJ/mol (gas phase, no zero-point energy; best shapes found; machine-learned potential, ±2 kJ/mol)

CC(=O)C(=S)SN < C/C([S-])=C(/O)[NH+]=S < CC1(O)NSC1=S < CC1(NS)OC1=S < C[C@]1(O)N2S[C@]21S
0, 43, 52, 116, 179

---

CC1=C[C@H](N)[C@@](C)(F)S1 < C/C=C1/S[C@](C)(F)[C@H]1N < CC#C[C@H](N)[C@@](C)(F)S
0, 62, 134

---

C[C@H]1COC[C@](S)(CO)O1 < CC(S)COCC(=O)CO < CC(O)CO/C=C(\S)CO < CC(O)COCC(=S)CO
0, 4, 40, 46

---

CCN1BCC1O < BCC(O)/N=C/C < BCC(O)NC=C
0, 145, 166

---

C=C1COC(=S)[C@H](C)[C@@H]1C < C=C1COC(S)=C(C)C1C < C=C(C=O)C(C)/C(C)=C/S < CC1=C(S)OC[C@H]2C[C@@]12C < C=C1C[OH+]C([S-])=C(C)C1C
0, 32, 36, 53, 182

---

CCN(C=O)CO < OCN1CCOC1 < C=CN(CO)CO < C=NCOCCO < OC[NH+]1C[CH-]OC1
0, 88, 106, 144, 404